Calculated relative energies of isomers, kJ/mol (gas phase, no zero-point energy; best shapes found; machine-learned potential, ±2 kJ/mol)

isomer,energy
CCC1C=C(F)CC1,0
CC[C@H]1C[C@H]2[C@@H](F)[C@@H]12,129
CC[C@H]1C[C@@H]2[C@@H](F)[C@H]12,138

---

isomer,energy
c1nc2c(s1)CCC2,0
C=CCc1cncs1,62
C=CC1N=CC(=C)S1,126
C1=CC2(C=NCS2)C1,176
C=C1CC12C=NCS2,221
C1=N[C@H]2C[C@@H]3C[C@]13S2,269
C1=N[C@H]2C[C@H]3C[C@]13S2,335

---

isomer,energy
CC(C#N)C(=O)O,0
CC(O)(C#N)C=O,101
C[C@]1(C#N)O[C@H]1O,159

---

isomer,energy
CC(=O)OC(C)CCl,0
CC(=O)OCC(C)Cl,2
C[C@H]1CO[C@](C)(Cl)O1,50
C[C@H]1CO[C@H](CCl)O1,93
C=CCOC(C)(O)Cl,117
C=C(Cl)OCC(C)O,142
C=C(Cl)OC(C)CO,152

---

isomer,energy
CC(C)(C)c1cncs1,0
CC1(C)CC12C=NCS2,119
CC(C)(C)C=C=NC=S,186

---

isomer,energy
C=C1CCCC1S,0
C=CC(S)C(=C)C,69
C[C@@H]1CC[C@H]1C=S,72
CC1(C=S)CCC1,72
C[C@]12CC[C@H]1[C@@H]2S,112